Easiest reactions found, calculated (electronic energies, gas phase; products apart)

C=C[C@H](N/C=C/[C@H]1CO1)S(C)(=O)=O
  C=CC(N/C=C/CC=O)S(C)(=O)=O   Ea = 48.2 ± 2.2 kcal/mol; energy change -19.9 ± 0.9 kcal/mol
  CS(=O)(=O)C1(N/C=C/C2CO2)CC1   Ea = 67.9 ± 0.9 kcal/mol; energy change 1.5 ± 0.9 kcal/mol

C=CCN/C=C\OC(F)(F)F
  C=CCC(C=N)OC(F)(F)F   Ea = 36.1 ± 0.8 kcal/mol; energy change -7.5 ± 0.8 kcal/mol  ([3,3] sigmatropic shift)
  C=C=C.N=CCOC(F)(F)F   Ea = 71.3 ± 0.8 kcal/mol; energy change 28.7 ± 0.8 kcal/mol
  FC(F)(F)OCC1C=CCN1   Ea = 83.4 ± 0.8 kcal/mol; energy change -15.9 ± 0.8 kcal/mol
  FC(F)(F)O/C=C1/CCCN1   Ea = 107.6 ± 0.8 kcal/mol; energy change -21.1 ± 0.8 kcal/mol

C=CCN/C=C\S
  S=CC1CCCN1   Ea = 42.8 ± 0.5 kcal/mol; energy change -13.1 ± 0.5 kcal/mol
  C=CCC(S)C=N   Ea = 45.6 ± 0.6 kcal/mol; energy change -5.1 ± 0.5 kcal/mol  ([3,3] sigmatropic shift)
  C=C=C.N=CCS   Ea = 70.2 ± 0.5 kcal/mol; energy change 30.0 ± 0.5 kcal/mol